Computed reactions, easiest found (gas phase, no zero-point energy; products apart; closed-shell steps only; ±0.5 kcal/mol)

Reactions of CC1=CCC(CO)=C1
→ CC1=CC(CO)C=C1: barrier 31 kcal/mol; ΔE = 2 kcal/mol
→ CC1=CC(CO)=CC1: barrier 32 kcal/mol; ΔE = 0 kcal/mol
→ CC1=CC2(CC1)CO2: barrier 70 kcal/mol; ΔE = 12 kcal/mol
→ CC1=CCC2(CO2)C1: barrier 71 kcal/mol; ΔE = 14 kcal/mol

---

Reactions of O=C1[C@@H](Cl)CC[C@@H]1c1ccc(C(F)(F)F)cc1
→ Cl.O=C1C=CCC1c1ccc(C(F)(F)F)cc1: barrier 59 kcal/mol; ΔE = 11 kcal/mol